Calculated reactions, lowest barriers found (gas phase, no zero-point energy; reactants and products apart; closed-shell steps only)

# C/C=C(\C)CC.O=C1CN1

| product | barrier (eV) | reaction energy (eV) |
|---|---|---|
| C=C(CC)[C@H](C)[C@@]1(O)CN1 | 1.25 ± 0.03 | -0.85 ± 0.03 |
| CC[C@H](C)[C@@H](C)OC1=NC1 | 1.64 ± 0.03 | -0.40 ± 0.03 |
| C=C[C@](C)(CC)O[C@@H]1CN1 | 1.99 ± 0.03 | -0.32 ± 0.03 |
| C/C=C(\C)CC.OC1=NC1 | 2.06 ± 0.03 | 0.35 ± 0.03 |
| CC[C@H](C)[C@@H](C)[C@@H]1NC1=O | 3.58 ± 0.03 | -1.09 ± 0.03 |

# CC(F)(C#CN)SN

| product | barrier (eV) | reaction energy (eV) |
|---|---|---|
| CC(F)=C=C(N)SN | 1.69 ± 0.03 | -0.20 ± 0.02 |
| CC1(F)/C(=C\N)S1=N | 1.77 ± 0.02 | 0.75 ± 0.02 |
| CC(=C=C(N)F)SN | 2.03 ± 0.03 | -0.14 ± 0.02 |
| CC(=C=C=N)SN.F | 2.15 ± 0.03 | 0.41 ± 0.02 |

# CCCCOC#CC#CF

| product | barrier (eV) | reaction energy (eV) |
|---|---|---|
| C=CCC.O=C=CC#CF | 1.46 ± 0.03 | -0.43 ± 0.03 |
| CCCCC(=C=O)C#CF | 2.30 ± 0.09 | -1.51 ± 0.03 |

# C[C@H](O)N1C[C@H]2CC[C@]1(O)O2

| product | barrier (eV) | reaction energy (eV) |
|---|---|---|
| CC=O.O[C@]12CC[C@H](CN1)O2 | 1.88 ± 0.03 | 0.59 ± 0.03 |
| C[C@H](O)N1C[C@H](O)CCC1=O | 1.92 ± 0.03 | -0.81 ± 0.03 |
| C[C@H](O)NC[C@H]1CC=C(O)O1 | 2.99 ± 0.03 | 0.57 ± 0.03 |

# C#CN(C=O)C(C)CO

| product | barrier (eV) | reaction energy (eV) |
|---|---|---|
| C#CN1[C@@H](C)CO[C@H]1O | 2.21 ± 0.03 | 0.25 ± 0.03 |
| C=C=NC=O.C=CCO | 2.45 ± 0.03 | 0.89 ± 0.03 |
| O=CN1[C]CCC1CO | 2.59 ± 0.03 | 0.00 ± 0.03 |
| C/C=C\O.C=C=NC=O | 2.66 ± 0.03 | 0.64 ± 0.03 |
| C=C1OCC(C)N1C=O | 2.67 ± 0.03 | -1.48 ± 0.03 |
| CC1COC[C]N1C=O | 2.78 ± 0.03 | 0.39 ± 0.03 |
| C#CN(C=O)CC.C=O | 4.20 ± 0.03 | 0.89 ± 0.03 |

# C=C(C)SOS.CC(C)C1=NOS1

| product | barrier (eV) | reaction energy (eV) |
|---|---|---|
| C=C(CC1(C(C)C)NOS1)SOS | 1.82 ± 0.04 | -0.13 ± 0.04 |

# C=CS/C(=N\C)C(C)S

| product | barrier (eV) | reaction energy (eV) |
|---|---|---|
| C/N=C1\S[C@H](C)S[C@H]1C | 2.28 ± 0.03 | -1.04 ± 0.03 |
| CC=S.CN=C=C(C)S | 2.44 ± 0.03 | 1.35 ± 0.03 |
| C=C.C=NC(=S)C(C)S | 2.51 ± 0.09 | 0.90 ± 0.03 |
| C/N=C1\SCCSC1C | 2.67 ± 0.03 | -0.84 ± 0.03 |
| C=CS/C(C=C)=N\C.S | 2.90 ± 0.03 | 0.96 ± 0.03 |
| C=CS[C@]1(NC)S[C@H]1C | 3.24 ± 0.03 | 0.23 ± 0.03 |

# C/N=C(\F)CCl.C=C(NC)SC

| product | barrier (eV) | reaction energy (eV) |
|---|---|---|
| C/N=C(\CN(C)C(F)CCl)SC | 2.00 ± 0.04 | -0.68 ± 0.04 |

# CC1=CCN1C1=CC1

| product | barrier (eV) | reaction energy (eV) |
|---|---|---|
| C=C/C(C)=N/C1=CC1 | 1.27 ± 0.03 | -0.70 ± 0.02 |
| C=C/C(C)=N\C1=CC1 | 1.75 ± 0.02 | -0.68 ± 0.03 |
| C=C=CCN=C1CC1 | 2.22 ± 0.02 | -0.43 ± 0.03 |
| C/C=C/CN=C1C=C1 | 3.24 ± 0.02 | -0.39 ± 0.02 |
| CC12CCN1C21C=C1 | 3.32 ± 0.02 | 0.53 ± 0.02 |

# CC#C[C@](C)(Cl)[C@H](C)CC

| product | barrier (eV) | reaction energy (eV) |
|---|---|---|
| C/C=C/C.CC=C=C(C)Cl | 2.69 ± 0.03 | 1.05 ± 0.03 |

# CCN(C)/C(=C/N)CO

| product | barrier (eV) | reaction energy (eV) |
|---|---|---|
| C=C(C=N)N(C)CC.O | 1.76 ± 0.03 | 0.32 ± 0.03 |
| C/N=C(/CN)CO.C=C | 2.55 ± 0.03 | 0.82 ± 0.03 |
| C=O.CCN(C)/C=C/N | 4.16 ± 0.03 | 0.87 ± 0.03 |

# C[C@H](O)[C@H]1C=C=C(F)CC1

| product | barrier (eV) | reaction energy (eV) |
|---|---|---|
| C[C@@H]1O[C@]2(F)C=C[C@H]1CC2 | 1.93 ± 0.03 | -2.18 ± 0.03 |
| C.O=CC1C=C=C(F)CC1 | 3.90 ± 0.03 | 0.57 ± 0.03 |